Partners for CC(C)(C)CC#N: lowest computed barriers found (gas phase, no zero-point energy; reactants and products apart; closed-shell steps only; ±3 kJ/mol)

| partner | products | barrier (kJ/mol) | reaction energy (kJ/mol) |
|---|---|---|---|
| water | CC(C)(C)CC(=N)O | 237 | -28 |
| hydrogen sulfide | CC(C)(C)CC(=N)S | 206 | -12 |
| nitrone | CN1CN=C(CC(C)(C)C)O1 | 66 | -90 |
| phosphaethene | CPN=C=CC(C)(C)C | 119 | -26 |
| phosphine | CC(C)(C)CC(=N)P | 226 | -7 |
| methanethiol | CSC(=N)CC(C)(C)C | 214 | -33 |
| hydroxylamine | CC(C)(C)CC(=N)ON | 217 | -38 |
| trimethylamine | CC(C)(C)C=C=N.CN(C)C | 166 | +118 |
| isoprene | CC1=CCN=C(CC(C)(C)C)C1 | 134 | -82 |
| methyl vinyl ether | COCCN=C=CC(C)(C)C | 232 | +51 |
| dimethylamine | CN(C)C(=N)CC(C)(C)C | 204 | -41 |
| hydrogen fluoride | CC(C)(C)CC(=N)F | 197 | -7 |
| dimethylborane | CB(C)N=CCC(C)(C)C | 40 | -138 |